Calculated barriers for different R in [R]C1CS1 with borohydride (gas phase, electronic energies; relative to the pair in contact; products in contact; lowest routes found; ±0.5 kcal/mol)

R = fluoro: FC1CS1.[BH4-] → B.CC(F)[S-]

| R | barrier (kcal/mol) | reaction energy (kcal/mol) |
|---|---|---|
| fluoro | 12 | -10 |
| trifluoromethyl | 13 | -8 |
| difluoromethyl | 13 | -9 |
| propargyl | 14 | -6 |
| trimethylsilyl | 14 | -1 |
| propynyl | 15 | -4 |
| chloromethyl | 15 | -8 |
| methoxy | 15 | -5 |
| 2-thienyl | 15 | -4 |
| cyanomethyl | 18 | -4 |